Computed reactions and barriers (gas phase, no zero-point energy; machine-learned potential, ±3 kJ/mol)

reactant: O=[C:1]=N[CH2:2][O:3]/N=[CH:4]/CO
product: O=[C:1](N=[CH2:2])[CH:4](CO)N=[O:3]
bonds: broken C2–O3; formed C1–C4
barrier: 205 kJ/mol
reaction energy: 110 kJ/mol